Easiest reactions found, calculated (gas phase, no zero-point energy; products apart; closed-shell steps only; from a machine-learned potential)

product, barrier, reaction energy (kJ/mol)

C#CC(/N=C\P)=C(/C)N
C=C=C([N-]C=P)C(C)=[NH2+]	132 ± 3	80 ± 9
C=C=C(/N=C\P)C(C)=N	177 ± 3	11 ± 3


BC[C@@](CO)(CF)[C@@H](C)CC
BC[C@@H](CF)[C@@H](C)CC.C=O	405 ± 3	83 ± 3


C/C=C(/C(C)=C\N)C(C)C
CC/C(=C(/C)C=N)C(C)C	135 ± 3	-9 ± 3
CC1=C(C(C)C)[C@@H](C)[C@H]1N	197 ± 3	26 ± 3
CC(C)[C@@H]1[C@@H](C)[C@@]1(C)C=N	299 ± 9	20 ± 3
CC/C(=C1\CC1N)C(C)C	300 ± 3	90 ± 3